Easiest reactions found, calculated (gas phase, electronic energies; products apart; closed-shell steps only)

{"reactant": "CO[C@H]1O[C@H](C)C[C@]1(C)OC", "reactions_ev": [{"product": "CO.COC1=C(C)CC(C)O1", "barrier": 3.42, "reaction_energy": 0.75, "error": 0.02, "type": "loss of methanol"}, {"product": "C/C=C/[C@](C)(OC)[C@H](O)OC", "barrier": 3.61, "reaction_energy": 0.59, "error": 0.02}, {"product": "CCCC(C)(OC)C(=O)OC", "barrier": 4.08, "reaction_energy": -0.55, "error": 0.09}]}